Computed barriers and reaction energies (gas phase, electronic energies; reactants and products apart; ±0.7 kcal/mol)

C=NSC[N:1]=[S:2].N[C:3]1=C[CH2:4]C=N1>>C=NSC[NH:1][S:2][C:3]1(N)C=[CH:4]C=N1
broken C4–H5; formed N1–H5, S2–C3
Ea = 8.5 kcal/mol, ΔE -32.9 kcal/mol

C=NS[CH2:1]N=[S:2].N[C:3]1=[CH:4]CC=N1>>C=NS/[CH:1]=N/[S:2][C:3]1(N)N=CC[CH2:4]1
broken C1–H5; formed S2–C3, H5–C4
Ea = 15.3 kcal/mol, ΔE -38.9 kcal/mol

CC[OH:3].C[S:1](=O)(CBr)=[O:2]>>CC[O:3][S:1](C)(=O)(CBr)[OH:2]
broken O3–H4; formed S1–O3, O2–H4
Ea = 47.5 kcal/mol, ΔE 44.0 kcal/mol

C[S:1](=O)(CBr)=[O:2].OC[CH3:3]>>C[S:1](=O)(CBr)([OH:2])[CH2:3]CO
broken C3–H4; formed S1–C3, O2–H4
Ea = 80.2 kcal/mol, ΔE 55.5 kcal/mol

CC[OH:3].C[S:2](=O)(=O)[CH2:1]Br>>Br[CH3:1].CC[O:3][S:2](C)(=O)=O
broken C1–S2, O3–H4; formed C1–H4, S2–O3
Ea = 82.7 kcal/mol, ΔE -10.6 kcal/mol